Loss of methylamine, calculated (gas phase, no zero-point energy; products apart; closed-shell steps only)

reaction energy in kcal/mol
- CC(C)(F)C(S)CN → CC(C)(F)C=S.CN: 25.7 ± 0.6
- CNCCP → C1CP1.CN: 14.8 ± 0.4
- CCC1=CC[C@H](F)[C@@]1(C)NC → C=C1C(CC)=CCC1F.CN: 17.5 ± 0.8
- CN[C@](C)(N)[C@H]1CS1 → CC(=N)C1CS1.CN: 15.1 ± 0.6
- CNC(C)(O)/C(F)=C\O → CC(=O)/C(F)=C\O.CN: 2.4 ± 0.7
- CNCCP → C=CP.CN: 19.2 ± 0.4
- CN[C@](N)([Si@@H](C)Br)C(C)(C)N → CN.C[SiH](Br)C(=N)C(C)(C)N: 11.6 ± 0.8
- C[C@H](O)[C@H](S)[C@@H](N)CN → CN.C[C@H](O)[C@H](S)C=N: 22.4 ± 0.6
- CCC1=CC[C@H](F)[C@@]1(C)NC → CCC1=CCC(F)=C1C.CN: 16.9 ± 0.8